[R]C=CC#N with methylborane (addition): computed barriers against R (gas phase, no zero-point energy; relative to separate molecules; closed-shell steps only; lowest routes found; machine-learned potential, ±0.6 kcal/mol)

R = isopropenyl: BC.C=C(C)/C=C/C#N → C=C(C)C(BC)C=C=N

| R | barrier (kcal/mol) | reaction energy (kcal/mol) |
|---|---|---|
| silyl | 49.1 | -11.6 |
| 4-pyridyl | 52.5 | -7.5 |
| isopropenyl | 56.0 | -1.6 |
| ethyl | 56.1 | -6.5 |
| oxiranyl | 56.2 | -7.4 |
| vinyl | 57.8 | -4.1 |